Lowest calculated barriers found (electronic energies, gas phase; reactants and products apart; machine-learned potential, ±0.8 kcal/mol)

product, barrier, reaction energy (kcal/mol)

CC(=O)CCC(=O)OC(C)=O.P
CC(=O)CCC(O)(P)OC(C)=O	47	-5
CC(=O)CCC(=O)OC(C)(O)P	47	-6
CC(=O)OC(=O)CCC(C)OP	65	-13
CC(=O)CCC(OP)OC(C)=O	67	-11
CC(=O)CCC=O.CC(=O)OP	68	1

---

CP(C)C.O=[N+]([O-])CF
CP1(C)(C)ON(CF)O1	15	-23
CP(C)(C)(F)C[N+](=O)[O-]	49	-28